Easiest reactions found, calculated (electronic energies, gas phase; reactants and products apart; closed-shell steps only; from a machine-learned potential)

reaction, barrier, reaction energy (kcal/mol)
C[C@@H]1[C@H]2O[C@@]12OC=C=O>>C/C=C\C(=O)OC=C=O  13.5 ± 0.5  -83.2 ± 0.4
C[C@@H]1[C@H]2O[C@@]12OC=C=O>>C/C=C(\C=O)OC=C=O  17.3 ± 0.4  -57.3 ± 0.4
C[C@@H]1[C@H]2O[C@@]12OC=C=O>>C/C=C(/C=O)OC=C=O  25.0 ± 0.4  -60.3 ± 0.4
C#C[C@@H]1[C@@H](C)CNN1C>>C=C=CC(C)C/N=N\C  66.7 ± 0.7  9.6 ± 0.6
C#C[C@@H]1[C@@H](C)CNN1C>>C#CC1C(C)[CH-]N[NH+]1C  76.4 ± 0.6  73.9 ± 0.6
C#C[C@@H]1[C@@H](C)CNN1C>>CN1NCC2CCC=C21  79.8 ± 0.7  -29.7 ± 0.6
C#C[C@@H]1[C@@H](C)CNN1C>>C#C[C@@H](N=C)[C@@H](C)CN  80.8 ± 0.6  -8.7 ± 0.7
CO/C(CN)=N\N>>C[NH2+]/N=C(\[O-])CN  53.1 ± 2.1  -5.4 ± 0.5
CO/C(CN)=N\N>>CNC/C(O)=N/N  65.3 ± 0.5  -9.2 ± 0.5
CO/C(CN)=N\N>>CO/C(=C\N)NN  65.3 ± 0.5  12.1 ± 0.5
CO/C(CN)=N\N>>C=C(N=N)OC.N  69.1 ± 0.5  22.8 ± 0.5
CO/C(CN)=N\N>>C=O.NC/C=N/N  88.2 ± 0.5  19.0 ± 0.5
CC(NS)C(O)O>>CC(C=O)NS.O  44.5 ± 0.5  10.9 ± 0.5
CC(NS)C(O)O>>CC=N.O=CO.S  55.9 ± 0.5  6.4 ± 0.5
CC(NS)C(O)O>>CC(=N)C(O)O.S  68.7 ± 2.1  1.2 ± 0.5
CC(NS)C(O)O>>C/C(=C/O)NS.O  69.2 ± 0.5  16.0 ± 0.5
CC(NS)C(O)O>>CC(NS)C(=O)O.[H][H]  81.2 ± 0.5  9.5 ± 0.5
CC(NS)C(O)O>>CNC(S)C(O)O  89.7 ± 0.5  -4.0 ± 0.5
CC(NS)C(O)O>>C.OC(O)/C=N\S  105.1 ± 0.5  17.9 ± 0.5
C/C=C(/F)OC(C)=O>>C=CC(=O)F.CC=O  52.9 ± 0.6  12.2 ± 0.6
C1C2CP1SS2.C=C=CCS>>CC1CP(C=C=CCS)SS1  82.5 ± 0.8  -28.9 ± 0.8
N=CC1NOCC(=O)O1>>N=C/C=N/OCC(=O)O  36.8 ± 0.6  -7.5 ± 0.6
N=CC1NOCC(=O)O1>>O[C@@]12CON[C@@H](C=N1)O2  63.7 ± 0.6  5.0 ± 0.7
N=CC1NOCC(=O)O1>>C=C(O)OC(C=N)N=O  68.7 ± 0.6  35.1 ± 0.6
N=CC1NOCC(=O)O1>>N=CC1NOC=C(O)O1  73.8 ± 0.6  20.9 ± 0.6
CC1=CCCP1.N=C(Cl)C=O>>C=C1PCC[C@@H]1[C@H](O)C(=N)Cl  27.0 ± 0.8  -15.2 ± 0.8
CC1=CCCP1.N=C(Cl)C=O>>C[C@@]1([C@H](O)C(=N)Cl)C=CCP1  28.8 ± 0.8  -18.4 ± 0.8
CC1=CCCP1.N=C(Cl)C=O>>C[C@@]12OC=C(Cl)N[C@@H]1CCP2  31.5 ± 0.8  -15.2 ± 0.8
CC1=CCCP1.N=C(Cl)C=O>>CC1(OCC(=N)Cl)C=CCP1  34.6 ± 0.8  -5.8 ± 0.8
CC1=CCCP1.N=C(Cl)C=O>>C[C@@H]1PCC[C@H]1NC(Cl)=C=O  47.0 ± 0.8  -3.2 ± 0.8
CCOCC1C/C1=N\C>>C=C(/C=C/OCC)NC  52.4 ± 2.1  -23.5 ± 0.6
CCOCC1C/C1=N\C>>C=N/C(C)=C\COCC  52.9 ± 2.1  -19.0 ± 0.6
CCOCC1C/C1=N\C>>C=C(/C=N/C)COCC  82.0 ± 0.6  -22.5 ± 0.6
CCOCC1C/C1=N\C>>CCOC/C=C\C=N/C  84.4 ± 0.6  -15.2 ± 0.6
CN(CP)C1(C)SCC1=O>>CN1CP[C@@]2(O)CS[C@@]12C  46.1 ± 0.7  -10.7 ± 0.7
CN(CP)C1(C)SCC1=O>>C=C=O.CC(=S)N(C)CP  52.0 ± 0.8  10.9 ± 0.8
CN(CP)C1(C)SCC1=O>>C=S.CC(=C=O)N(C)CP  58.1 ± 0.7  44.3 ± 0.7
CN(CP)C1(C)SCC1=O>>C=NCP.CC1=C(O)CS1  64.0 ± 0.8  32.0 ± 0.7
CN(CP)C1(C)SCC1=O>>CN(CP)C1(C)[S+]2[CH-]C21O  83.3 ± 0.7  68.1 ± 0.7
C[SiH2]/C=C(/C)N>>C/[SiH]=C/C(C)=N.[H][H]  57.6 ± 0.4  50.0 ± 0.4
C[SiH2]/C=C(/C)N>>C[SiH2]CC(C)=N  58.2 ± 0.4  -1.5 ± 0.4
C[SiH2]/C=C(/C)N>>C.CC(=N)C=[SiH2]  62.0 ± 0.4  45.6 ± 0.4
C[SiH2]/C=C(/C)N>>[CH2-]/C([NH3+])=C/[SiH2]C  76.5 ± 0.4  56.3 ± 0.4
C[SiH2]/C=C(/C)N>>C.C=C(N)C=[SiH2]  91.2 ± 0.5  49.4 ± 0.4
C[SiH2]/C=C(/C)N>>C.C[SiH2]C=C=N  104.0 ± 0.4  23.4 ± 0.4
NC1=CC=C=C1F>>F.N=C1C#CC=C1  43.5 ± 0.5  32.4 ± 0.5
NC1=CC=C=C1F>>N=C/C=C\C#CF  62.7 ± 2.1  -13.2 ± 0.5
NC1=CC=C=C1F>>N=C1CC=C=C1F  64.3 ± 0.5  -0.9 ± 0.5
NC1=CC=C=C1F>>N[C@@]12[C@@H]3[C@@H]4[C@@]1(F)[C@]432  69.9 ± 0.5  29.5 ± 0.5
NC1=CC=C=C1F>>N=C1C=CC=C1F  72.5 ± 0.5  -57.6 ± 0.5